Calculated reactions, lowest barriers found (gas phase, electronic energies; products apart; from a machine-learned potential, ±0.6 kcal/mol)

{
 "reactant": "CCC(O)C/C(N)=N/O",
 "reactions_kcal_mol": [
  {
   "product": "C=C(N)NO.CCC=O",
   "barrier": 41.8,
   "reaction_energy": 35.4
  },
  {
   "product": "CC/C=C/C(N)=N/O.O",
   "barrier": 64.3,
   "reaction_energy": 13.3,
   "type": "loss of water"
  },
  {
   "product": "CC.N/C(CC=O)=N\\O",
   "barrier": 88.8,
   "reaction_energy": 15.8,
   "type": "loss of ethane"
  },
  {
   "product": "C/C(N)=N/O.CCC=O",
   "barrier": 91.0,
   "reaction_energy": 14.6
  }
 ]
}